Computed reactions, easiest found (gas phase, no zero-point energy; products apart; from a machine-learned potential)

From N#C[C@@H]1C=C[C@@H](CO)C=C1
  C=O.N#CC1C=CC=CC1   reaction energy +18.6 ± 0.7 kcal/mol, activation energy 45.5 ± 0.7 kcal/mol
  C#N.OCc1ccccc1   reaction energy -7.8 ± 0.7 kcal/mol, activation energy 47.4 ± 0.7 kcal/mol
  N#CC1=C[C@H]2[C@H](CO)[C@H]2C1   reaction energy +6.4 ± 0.7 kcal/mol, activation energy 62.4 ± 0.7 kcal/mol
  N#C[C@H]1C=C[C@@H]2CO[C@@H]2C1   reaction energy +6.6 ± 0.7 kcal/mol, activation energy 72.4 ± 0.7 kcal/mol
  N#C[C@H]1C=C[C@@H]2CO[C@H]1C2   reaction energy -8.7 ± 0.7 kcal/mol, activation energy 80.2 ± 0.7 kcal/mol
  C=O.N#CC1C=CCC=C1   reaction energy +19.3 ± 0.7 kcal/mol, activation energy 91.1 ± 0.7 kcal/mol

* * *

From COC(=O)C1C=CCC=C1
  CO[C@]1(O)[C@H]2C=CC=C[C@H]21   reaction energy +29.7 ± 0.4 kcal/mol, activation energy 51.6 ± 0.5 kcal/mol
  COC=O.c1ccccc1   reaction energy -8.0 ± 0.5 kcal/mol, activation energy 53.1 ± 0.4 kcal/mol
  COC(=O)C1=C[C@H]2C[C@H]2C1   reaction energy +7.0 ± 0.4 kcal/mol, activation energy 60.1 ± 0.4 kcal/mol
  COC(=O)[C@H]1[C@H]2C=CC[C@H]21   reaction energy +11.0 ± 0.4 kcal/mol, activation energy 64.1 ± 0.4 kcal/mol
  COC(O)=C1C=CCC=C1   reaction energy +17.9 ± 0.4 kcal/mol, activation energy 68.0 ± 0.4 kcal/mol
  CO.O=C=C1C=CCC=C1   reaction energy +34.3 ± 0.4 kcal/mol, activation energy 72.0 ± 0.4 kcal/mol

* * *

From N#CC1C=CCC=C1
  C#N.c1ccccc1   reaction energy -7.7 ± 0.6 kcal/mol, activation energy 48.1 ± 0.6 kcal/mol
  N#C[C@H]1[C@@H]2C=CC[C@H]12   reaction energy +8.2 ± 0.6 kcal/mol, activation energy 65.6 ± 0.6 kcal/mol
  C1=CC2(C=CC1)C=N2   reaction energy +36.7 ± 0.6 kcal/mol, activation energy 68.3 ± 2.1 kcal/mol
  N#CC1=CCCC=C1   reaction energy -3.9 ± 0.6 kcal/mol, activation energy 104.9 ± 2.1 kcal/mol

* * *

From CC#C[C@@H]1C=C[C@H]([N+](=O)[O-])C=C1
  CC#C[C@H]1C=CC=C[C@H]1ON=O   reaction energy -0.2 ± 0.8 kcal/mol, activation energy 37.9 ± 0.8 kcal/mol
  CC#CC1C=CC(=[N+]([O-])O)C=C1   reaction energy +1.1 ± 0.8 kcal/mol, activation energy 61.5 ± 0.8 kcal/mol
  CC#CC1C=C=CC=C1.O=NO   reaction energy +60.4 ± 0.8 kcal/mol, activation energy 68.7 ± 1.0 kcal/mol